Computed reactions and their energies (electronic energies, gas phase; reactants and products apart; from a machine-learned potential)

Reactant: CC(=O)CC=O.c1ccoc1
Product: CC(=O)/C=C/OC1C=COC1
Reaction energy: 4.2 ± 0.4 kcal/mol

Reactant: CC(=O)CC=O.c1ccoc1
Product: CC(=O)/C=C\OC1C=COC1
Reaction energy: 6.8 ± 0.5 kcal/mol

Reactant: CC(=O)CC=O.c1ccoc1
Product: C=C(CC=O)OC1C=COC1
Reaction energy: 12.0 ± 0.4 kcal/mol

Reactant: CC(=O)CC=O.c1ccoc1
Product: CC(=O)CC(=O)C1C=CCO1
Reaction energy: -10.5 ± 0.5 kcal/mol

---

Reactant: C=CCCOC(=O)O
Product: C=CC=C.O=C(O)O
Reaction energy: 11.5 ± 0.3 kcal/mol

Reactant: C=CCCOC(=O)O
Product: C=CCC(=O)O.C=O
Reaction energy: 24.6 ± 0.3 kcal/mol

Reactant: C=CCCOC(=O)O
Product: O=C1OCCCCO1
Reaction energy: 0.8 ± 0.3 kcal/mol

Reactant: C=CCCOC(=O)O
Product: O=C1OCCC1CO
Reaction energy: -5.0 ± 0.3 kcal/mol

Reactant: C=CCCOC(=O)O
Product: O=C(O)OCC1CC1
Reaction energy: 5.1 ± 0.3 kcal/mol

Reactant: C=CCCOC(=O)O
Product: OC1OCC=CCO1
Reaction energy: 23.9 ± 0.3 kcal/mol

---

Reactant: CBC.c1coc(-c2ccco2)c1
Product: CB(C)C1C=C(c2ccco2)OC1
Reaction energy: -15.9 ± 0.9 kcal/mol

Reactant: CBC.c1coc(-c2ccco2)c1
Product: CB(C)C1(c2ccco2)C=CCO1
Reaction energy: -7.7 ± 0.9 kcal/mol

---

Reactant: C=CC(=C)C.CC(C)(C)C=O
Product: C=C=C(C)CC(O)C(C)(C)C
Reaction energy: -0.1 ± 0.4 kcal/mol

Reactant: C=CC(=C)C.CC(C)(C)C=O
Product: CC(C)=CCCC(C)(C)C=O
Reaction energy: -20.2 ± 0.4 kcal/mol

Reactant: C=CC(=C)C.CC(C)(C)C=O
Product: C=CC(C)(C)C(=O)C(C)(C)C
Reaction energy: -19.2 ± 0.4 kcal/mol